Lowest calculated barriers found (gas phase, electronic energies; products apart; closed-shell steps only)

{
  "reactant": "C=C(N=S)[C@]1(F)C[C@H]1C",
  "reactions_kcal_mol": [
    {
      "product": "C=C1N=[SH]C2C(C)C12F",
      "barrier": 51.2,
      "reaction_energy": 6.4,
      "error": 2.1
    },
    {
      "product": "CC1CC(F)=C(N=S)C1",
      "barrier": 52.9,
      "reaction_energy": -28.8,
      "error": 2.1,
      "type": "[1,3] shift of a group"
    },
    {
      "product": "C/C=C/C(F)=C(\\C)N=S",
      "barrier": 61.8,
      "reaction_energy": -17.1,
      "error": 2.1
    }
  ]
}

* * *

{
  "reactant": "Cl[C@H]1PS[C@@H]1Cl",
  "reactions_kcal_mol": [
    {
      "product": "ClP[C@H]1S[C@@H]1Cl",
      "barrier": 38.2,
      "reaction_energy": 0.3,
      "error": 0.4
    },
    {
      "product": "Cl/C=C\\Cl.P=S",
      "barrier": 45.3,
      "reaction_energy": 29.4,
      "error": 2.0,
      "type": "retro-[2+2] cycloaddition"
    },
    {
      "product": "ClC(Cl)C1PS1",
      "barrier": 49.8,
      "reaction_energy": 1.4,
      "error": 0.4
    },
    {
      "product": "Cl.ClC1=CSP1",
      "barrier": 51.7,
      "reaction_energy": 18.8,
      "error": 0.5,
      "type": "loss of hydrogen chloride"
    },
    {
      "product": "Cl.ClC1C=PS1",
      "barrier": 60.3,
      "reaction_energy": 15.5,
      "error": 0.4,
      "type": "loss of hydrogen chloride"
    }
  ]
}

* * *

{
  "reactant": "CC[Si@H](NC)[C@@H](CF)OC",
  "reactions_kcal_mol": [
    {
      "product": "CC[Si](CCF)(NC)OC",
      "barrier": 57.3,
      "reaction_energy": -47.7,
      "error": 0.7
    },
    {
      "product": "C=C(OC)[SiH](CC)NC.F",
      "barrier": 59.0,
      "reaction_energy": 4.3,
      "error": 0.7,
      "type": "loss of hydrogen fluoride"
    },
    {
      "product": "CC[C@@H](CF)[Si@H](NC)OC",
      "barrier": 61.6,
      "reaction_energy": -38.1,
      "error": 0.7
    },
    {
      "product": "CC[SiH](/C=C/F)NC.CO",
      "barrier": 68.7,
      "reaction_energy": 9.6,
      "error": 0.7,
      "type": "loss of methanol"
    }
  ]
}